Isomers by computed energy, kcal/mol (electronic energies, gas phase; best shapes found; machine-learned potential, ±0.5 kcal/mol)

isomer,energy
CCC(=[OH+])CF,0
C[C@@H]1C[OH+][C@@H]1F,19
CC1(CF)C[OH+]1,22
C[C+](CO)CF,26
CC1(O)C[F+]C1,46